Computed activation energies (electronic energies, gas phase; closed-shell steps only; machine-learned potential)

Start: C[C@H]1COC[C@@H]1NCS

| product | barrier (kcal/mol) |
|---|---|
| C[C@H]1COC[C@@H]1[NH2+]C[S-] | 29.7 ± 0.6 |
| C=N[C@H]1COC[C@@H]1C.S | 42.2 ± 0.6 |
| C=C(NCS)C(C)CO | 91.2 ± 0.6 |
| CCCOC/C=N/CS | 94.0 ± 0.7 |


Start: COCC(C)(C)C

| product | barrier (kcal/mol) |
|---|---|
| C=O.CC(C)(C)C | 89.0 ± 2.0 |
| C=[O+][CH2-].CC(C)C | 97.1 ± 2.0 |
| CCC(C)(C)OC | 100.6 ± 0.3 |
| CC1(C)CC1.CO | 101.2 ± 0.3 |
| COC1CC1(C)C.[H][H] | 106.5 ± 2.0 |
| C=C(C)C.COC | 108.7 ± 0.3 |
| COC(C)C(C)C | 127.5 ± 0.3 |


Start: CC#CCOCc1ccc(F)cc1

| product | barrier (kcal/mol) |
|---|---|
| C=C=CC.O=Cc1ccc(F)cc1 | 47.5 ± 0.9 |
| CC1=C=COCC2=CC=C(F)CC12 | 80.2 ± 0.9 |
| CC1=C2COCC3=C[C@H]2C(F)=C[C@@H]31 | 93.3 ± 0.9 |